Calculated reaction path (electronic energies, gas phase; ±0.6 kcal/mol)

CC#[O+].CC(S)Br → CC(=O)Br.CC=[SH+] (halogen transfer)

15
reactant, positions in Å
C -1.10 0.77 -2.33
C -0.09 0.21 -1.36
Br 0.34 1.61 -0.01
S -0.59 -1.34 -0.59
H -2.04 0.99 -1.83
H -0.72 1.69 -2.77
H -1.28 0.04 -3.12
H 0.87 0.01 -1.82
H -1.87 -0.98 -0.37
C 1.49 -0.61 2.31
C 0.10 -0.28 2.41
O -0.97 -0.07 2.65
H 2.06 0.32 2.38
H 1.72 -1.29 3.14
H 1.65 -1.09 1.34

15
transition state, 3.5 kcal/mol above the reactant
C -1.33 0.67 -2.16
C -0.30 -0.21 -1.54
Br 0.64 1.16 -0.01
S -0.75 -1.73 -0.88
H -2.17 0.84 -1.49
H -0.91 1.63 -2.46
H -1.69 0.16 -3.06
H 0.64 -0.31 -2.08
H -2.00 -1.38 -0.53
C 1.71 -0.11 2.48
C 0.36 -0.01 1.88
O -0.72 -0.34 2.07
H 2.12 0.89 2.58
H 1.62 -0.61 3.44
H 2.34 -0.67 1.79

15
product, -3.3 kcal/mol relative to the reactant
C -1.51 0.39 -2.20
C -0.76 -0.87 -2.13
Br 1.44 1.13 0.01
S -0.83 -2.01 -0.98
H -2.25 0.49 -1.42
H -0.78 1.21 -2.13
H -1.98 0.48 -3.19
H -0.04 -1.09 -2.92
H -1.75 -1.43 -0.18
C 1.64 0.49 2.81
C 0.88 0.11 1.59
O 0.01 -0.70 1.48
H 1.45 1.54 3.03
H 1.33 -0.14 3.64
H 2.70 0.38 2.61

Bond lengths, start to saddle to product (Å; atoms in order): C2-Br3 1.99, 2.26, 3.66; Br3-C11 3.07, 2.24, 1.97


C/C(=N/S)C1(O)CC1 → CCC(=O)/C(C)=N\S

17
reactant, positions in Å
C -1.27 -1.47 -0.87
C 0.05 -0.80 -0.62
N 1.04 -1.13 -1.36
S 2.58 -0.48 -1.20
C 0.15 0.16 0.53
O 0.89 -0.35 1.61
C 0.22 1.65 0.26
C -0.99 1.02 0.93
H -2.01 -0.75 -1.22
H -1.64 -1.90 0.06
H -1.15 -2.25 -1.62
H 2.37 0.61 -0.43
H 1.76 -0.61 1.28
H 0.12 1.99 -0.76
H 0.89 2.21 0.89
H -1.90 0.96 0.36
H -1.10 1.18 1.99

17
transition state, 33.1 kcal/mol above the reactant
C -1.33 -1.48 -0.92
C 0.01 -0.94 -0.52
N 1.04 -1.16 -1.27
S 2.52 -0.43 -0.85
C 0.12 -0.11 0.69
O 1.00 -0.43 1.63
C 0.43 1.61 0.10
C -0.74 1.04 0.94
H -2.02 -0.67 -1.18
H -1.78 -2.05 -0.11
H -1.20 -2.12 -1.79
H 1.45 0.84 -0.25
H 1.82 -0.71 1.14
H 0.12 1.94 -0.88
H 1.03 2.30 0.68
H -1.69 1.04 0.44
H -0.77 1.37 1.97

17
product, -19.4 kcal/mol relative to the reactant
C -0.83 -1.12 -1.32
C 0.41 -1.06 -0.48
N 1.42 -1.72 -0.91
S 2.94 -1.91 -0.28
C 0.39 -0.23 0.78
O 1.29 -0.28 1.60
C -0.49 2.04 0.26
C -0.77 0.72 0.99
H -1.16 -0.13 -1.63
H -1.65 -1.58 -0.77
H -0.63 -1.72 -2.20
H -0.36 1.88 -0.81
H 2.88 -1.23 0.88
H -1.31 2.73 0.40
H 0.42 2.49 0.64
H -1.70 0.28 0.64
H -0.84 0.90 2.06

Bond lengths, start to saddle to product (Å; atoms in order): S4-H12 1.35, 1.76, 5.05; C5-C7 1.51, 1.84, 2.49; O6-H13 0.96, 0.99, 1.98; S4-H13 2.62, 2.13, 1.34; C7-H12 2.48, 1.33, 1.09


OCCCCBr.[F-] → OCCCCF.[Br-] (substitution at carbon)

16
reactant, positions in Å
C 0.42 0.66 0.82
C 1.52 -0.33 0.53
Br 2.93 0.45 -0.63
C -0.39 1.11 -0.39
C -1.14 -0.04 -1.07
O -2.01 -0.70 -0.21
H -0.25 0.13 1.50
H 0.83 1.53 1.34
H 2.06 -0.61 1.43
H 1.15 -1.22 0.04
H -1.12 1.85 -0.06
H 0.27 1.60 -1.12
H -0.41 -0.73 -1.51
H -1.72 0.39 -1.91
H -1.44 -1.41 0.28
F -0.50 -2.28 0.87

16
transition state, 10.2 kcal/mol above the reactant
C 0.39 0.65 0.76
C 1.32 -0.50 0.51
Br 3.21 0.70 -0.37
C -0.45 1.04 -0.45
C -1.27 -0.12 -1.01
O -2.05 -0.77 -0.03
H -0.27 0.33 1.57
H 0.96 1.50 1.11
H 1.93 -0.87 1.31
H 1.30 -1.06 -0.40
H -1.13 1.84 -0.15
H 0.21 1.42 -1.23
H -0.61 -0.84 -1.51
H -1.95 0.27 -1.77
H -1.39 -1.29 0.49
F -0.02 -1.87 1.08

16
product, -14.3 kcal/mol relative to the reactant
C 0.36 0.51 0.82
C 1.12 -0.78 0.66
Br 3.40 1.32 -0.92
C -0.43 0.93 -0.41
C -1.35 -0.14 -0.97
O -2.25 -0.67 -0.01
H -0.28 0.43 1.70
H 1.11 1.28 1.02
H 1.87 -0.91 1.44
H 1.59 -0.86 -0.31
H -1.03 1.82 -0.16
H 0.29 1.22 -1.18
H -0.76 -0.95 -1.41
H -1.97 0.28 -1.76
H -1.72 -1.21 0.58
F 0.22 -1.88 0.81

Changing bonds at start, saddle and product (Å; atoms numbered as listed): C2-Br3 1.98, 2.40, 3.48; C2-F16 2.83, 2.00, 1.43